Calculated relative energies of isomers, kcal/mol (gas phase, no zero-point energy; best shapes found; ±0.7 kcal/mol)

| isomer | energy |
|---|---|
| C=C[C@]12CNC[C@@]1(CF)S2 | 0.0 |
| CC1CNC/C(=C/F)C1=S | 1.2 |
| C=CC1(S)CNC/C1=C/F | 10.7 |
| F[C@H]1C[C@@H]2[C@]13CNC[C@@]23S | 16.6 |
| C=C/C(S)=C(/CF)CN=C | 20.8 |
| C=CC(=S)/C(=C\F)CNC | 21.7 |
| C=CC(=S)CNC/C=C/F | 22.0 |

---

| isomer | energy |
|---|---|
| N#CCCC(C=N)C=N | 0.0 |
| N#CC(C=N)CCC=N | 2.7 |
| N#C[C@H]1C[C@H](C=N)[C@H]1N | 6.0 |
| N=C=CCC(C=N)C=N | 28.1 |